Lowest calculated barriers found (gas phase, no zero-point energy; relative to the pair in contact; products in contact; closed-shell steps only; from a machine-learned potential)

reactant: C[O-].O=C1C=CC(=O)C(c2ccncc2)=C1
product: CO.O=C1C=C=C([O-])C=C1c1ccncc1
reaction energy: -3.8 ± 1.1 kcal/mol
barrier: 0.5 ± 1.1 kcal/mol

reactant: O=C1C=CC(=O)C=C1.[N-]=[N+]=[N-]
product: O=C1C=CC(=O)[C@H]2N=N[N-][C@@H]12
reaction energy: 4.6 ± 0.8 kcal/mol
barrier: 17.7 ± 0.8 kcal/mol

reactant: O=C1C=CC(=O)C=C1.[N-]=[N+]=[N-]
product: N#N.O=C1C=CC2(C=C1)[N-]O2
reaction energy: 22.9 ± 0.8 kcal/mol
barrier: 54.6 ± 0.8 kcal/mol

reactant: O=C1C=CC(=O)C=C1.[N-]=[N+]=[N-]
product: [N-]=[N+]=N/C=C\C([O-])=C/C=C=O
reaction energy: 47.9 ± 0.8 kcal/mol
barrier: 63.7 ± 0.8 kcal/mol

reactant: O=C1C=CC(=O)C=C1.[N-]=[N+]=[N-]
product: [N-]=[N+]1/C=C\C(=O)/C=C\C([O-])=N/1
reaction energy: 44.6 ± 0.8 kcal/mol
barrier: 69.0 ± 0.8 kcal/mol

reactant: C=C[O-].O=C1C=CC(=O)C(c2ccco2)=C1
product: C=COC1C(=O)C=CC([O-])=C1c1ccco1
reaction energy: -6.2 ± 0.6 kcal/mol
barrier: 2.8 ± 0.6 kcal/mol

reactant: C=C[O-].O=C1C=CC(=O)C(c2ccco2)=C1
product: C=C(O)C1C(=O)C=CC([O-])=C1c1ccco1
reaction energy: -23.2 ± 0.6 kcal/mol
barrier: 75.7 ± 0.6 kcal/mol

reactant: NC1=CC(=O)C=CC1=O.[Cl-]
product: NC(=C/Cl)/C([O-])=C\C=C=O
reaction energy: 71.2 ± 0.7 kcal/mol
barrier: 83.0 ± 0.7 kcal/mol

reactant: NC1=CC(=O)C=CC1=O.[Cl-]
product: N/C(Cl)=C/C([O-])=C\C=C=O
reaction energy: 75.1 ± 0.7 kcal/mol
barrier: 88.3 ± 2.1 kcal/mol

reactant: C#CC1=CC(=O)C=CC1=O.CC(=O)[O-]
product: C#CC1=C([O-])C=CC(=O)C1OC(C)=O
reaction energy: -0.1 ± 0.6 kcal/mol
barrier: 3.7 ± 0.6 kcal/mol

reactant: C#CC1=CC(=O)C=CC1=O.CC(=O)[O-]
product: C#CC1=CC(=O)C(OC(C)=O)C=C1[O-]
reaction energy: 6.7 ± 0.6 kcal/mol
barrier: 8.2 ± 0.6 kcal/mol

reactant: C#CC1=CC(=O)C=CC1=O.CC(=O)[O-]
product: [CH-]=C(OC(C)=O)C1=CC(=O)C=CC1=O
reaction energy: 22.6 ± 0.6 kcal/mol
barrier: 27.6 ± 0.6 kcal/mol

reactant: O=C1C=CC(=O)C(CCl)=C1.[BH4-]
product: B.O=C1C=CC([O-])=C(CCl)C1
reaction energy: 0.2 ± 0.8 kcal/mol
barrier: 6.9 ± 0.8 kcal/mol

reactant: O=C1C=CC(=O)C(CCl)=C1.[BH4-]
product: B.CC1=CC(=O)C=CC1=O.[Cl-]
reaction energy: -16.3 ± 0.8 kcal/mol
barrier: 15.6 ± 0.8 kcal/mol

reactant: O=C1C=CC(=O)C(CCl)=C1.[BH4-]
product: BOc1ccc([O-])cc1CCl.[H][H]
reaction energy: -34.3 ± 0.8 kcal/mol
barrier: 37.8 ± 2.1 kcal/mol

reactant: O=C1C=CC(=O)C=C1.[BH4-]
product: [BH3-][OH+]c1ccc([O-])cc1
reaction energy: -25.8 ± 0.6 kcal/mol
barrier: 17.6 ± 0.6 kcal/mol

reactant: O=C1C=CC(=O)C=C1.[BH4-]
product: [BH3-]OC1C=CC(=O)C=C1
reaction energy: -31.9 ± 0.6 kcal/mol
barrier: 24.4 ± 0.6 kcal/mol

reactant: O=C1C=CC(=O)C=C1.[BH4-]
product: [BH3-]C1(O)C=CC(=O)C=C1
reaction energy: -30.3 ± 0.6 kcal/mol
barrier: 32.9 ± 0.9 kcal/mol

reactant: C=C[O-].O=C1C=CC(=O)C(C(F)(F)F)=C1
product: C=COC1C(=O)C=CC([O-])=C1C(F)(F)F
reaction energy: -3.7 ± 1.1 kcal/mol
barrier: 4.0 ± 1.1 kcal/mol

reactant: C=C[O-].O=C1C=CC(=O)C(C(F)(F)F)=C1
product: O=C1C(C(F)(F)F)=CC([O-])=CC1/C=C\O
reaction energy: -9.1 ± 1.1 kcal/mol
barrier: 62.2 ± 1.1 kcal/mol

reactant: C=C[O-].O=C1C=CC(=O)C(C(F)(F)F)=C1
product: C=COC1C=C([O-])C=C(C(F)(F)F)C1=O
reaction energy: 3.7 ± 1.1 kcal/mol
barrier: 68.5 ± 2.3 kcal/mol